Dissociation, calculated barrier and reaction energy (gas phase, electronic energies; products in contact; from a machine-learned potential, ±0.6 kcal/mol)

(barrier, reaction energy; kcal/mol)
CCC(Cl)NCN>>CC/C=[NH+]\CN.[Cl-]  23.2  11.5
C=C1C=CC(Cl)(/N=C\N)O1>>C=C1C=C/C(=N/C=[NH2+])O1.[Cl-]  4.1  2.3
CNC(N)SSN=C(C)C>>CC(C)=NS[S-].CNC=[NH2+]  21.1  11.8
N=C=C1NC(N)(Cl)/C1=C\O>>N=C=C1[NH+]=C(N)/C1=C\O.[Cl-]  10.0  -9.2
CN[C@@](C)(Cl)[C@@H](C)N>>C/[NH+]=C(/C)C(C)N.[Cl-]  20.8  9.5
COC([O-])(F)CN(C)C>>COC(=O)CN(C)C.[F-]  4.0  -0.2
CCC(Cl)NCN>>CC/C=[NH+]/CN.[Cl-]  18.3  8.7
CC1(Br)CC=CN1>>CC1=[NH+]C=CC1.[Br-]  14.6  2.9
C[C@@H](F)[C@](S)(Br)NN>>CC(F)/C(S)=[NH+]/N.[Br-]  8.8  7.2